Lowest calculated barriers found (electronic energies, gas phase; reactants and products apart; closed-shell steps only; machine-learned potential)

reaction, barrier, reaction energy (eV)
C=C[C@@H]1C[C@H]1F >> FC1C=CCC1  2.35 ± 0.09  -1.21 ± 0.02
C=C[C@@H]1C[C@H]1F >> C=C/C=C/CF  2.46 ± 0.09  -0.47 ± 0.02
C=C[C@@H]1C[C@H]1F >> C/C=C\C=C\F  2.55 ± 0.02  -0.53 ± 0.02
C=C[C@@H]1C[C@H]1F >> C=C(F)/C=C\C  2.66 ± 0.09  -0.58 ± 0.02
C=C[C@@H]1C[C@H]1F >> C=CC/C=C/F  2.73 ± 0.09  -0.29 ± 0.02
C=C[C@@H]1C[C@H]1F >> C=CC1=CC1.F  3.36 ± 0.02  1.35 ± 0.02
C=C[C@@H]1C[C@H]1F >> C=CC1C=C1.F  3.50 ± 0.02  1.54 ± 0.02
C/C([SiH3])=C(/C)C(N)O >> C/C([SiH3])=C(/C)C=O.N  1.79 ± 0.02  0.29 ± 0.02
C/C([SiH3])=C(/C)C(N)O >> C/C([SiH3])=C(/C)C=N.O  2.27 ± 0.02  0.42 ± 0.02
C/C([SiH3])=C(/C)C(N)O >> C=C([SiH3])/C(C)=C/O.N  2.42 ± 0.02  0.66 ± 0.02
C/C([SiH3])=C(/C)C(N)O >> C[C@@H]([SiH3])[C@]1(C)O[C@@H]1N  2.95 ± 0.02  0.32 ± 0.03
C/C([SiH3])=C(/C)C(N)O >> C/C=C(/C)[SiH3].NC=O  3.17 ± 0.03  -0.07 ± 0.02
C/C([SiH3])=C(/C)C(N)O >> C[C@@H]([SiH3])[C@]1(C)N[C@H]1O  3.42 ± 0.02  0.46 ± 0.02
CC(=O)C/C=C/[C@@H]1C[C@@H]1Br >> C=C(Br)C/C=C/CC(C)=O  2.83 ± 0.09  -0.34 ± 0.03
N#C/C=C/[C@@H]1C[C@H]1CN >> CC(/C=C/N)/C=C/C#N  3.46 ± 0.09  -0.41 ± 0.03
N#C/C=C/[C@@H]1C[C@H]1CN >> NC[C@@H]1C[C@H]2C=CC2=N1  4.16 ± 0.09  0.97 ± 0.03
N#C/C=C/[C@@H]1C[C@H]1CN >> N=C=C=C[C@@H]1C[C@H]1CN  4.78 ± 0.03  1.71 ± 0.03
CC(O)=C=CBr.ClC1=CN2NC12 >> CC(=O)/C(=C\Br)[C@@]1(Cl)CN2N[C@@H]21  0.81 ± 0.04  -2.62 ± 0.04
FC1(Cl)C=C1.O=C1C=CC1 >> O=C1C=C[C@@H]1[C@H]1C[C@@]1(F)Cl  1.15 ± 0.03  -1.86 ± 0.03
FC1(Cl)C=C1.O=C1C=CC1 >> OC1=C[C@@H](C2=C[C@@]2(F)Cl)C1  3.12 ± 0.03  -0.79 ± 0.03
CO[C@@H]1OC[C@@H](N)S1 >> COC(S)OCC=N  2.07 ± 0.02  0.74 ± 0.03
CO[C@@H]1OC[C@@H](N)S1 >> CO[C@@H]1O[CH-][C@@H]([NH3+])S1  3.10 ± 0.02  3.07 ± 0.02
CO[C@@H]1OC[C@@H](N)S1 >> CSC(N)COC=O  3.11 ± 0.02  -0.66 ± 0.03
CO[C@@H]1OC[C@@H](N)S1 >> C=C(N)SC(O)OC  3.69 ± 0.02  0.23 ± 0.03
CO[C@@H]1OC[C@@H](N)S1 >> COC(OC)SC=N  4.74 ± 0.02  0.75 ± 0.02
COCC1=NCCNC1 >> C=C1CNCCN1.C=O  2.44 ± 0.03  0.75 ± 0.03
COCC1=NCCNC1 >> C=N.C=NC(=C)COC  2.69 ± 0.03  1.69 ± 0.03
COCC1=NCCNC1 >> CO/C=C1\CNCCN1  2.82 ± 0.03  0.21 ± 0.03
COCC1=NCCNC1 >> COCC1=N[CH-]C[NH2+]C1  2.96 ± 0.03  2.37 ± 0.03
COCC1=NCCNC1 >> C=C(COC)NCC=N  3.82 ± 0.03  0.38 ± 0.03
ON1CNSC1 >> C1=NCNS1.O  2.49 ± 0.02  -1.22 ± 0.02
ON1CNSC1 >> C1=NCSN1.O  2.77 ± 0.02  -1.17 ± 0.02
ON1CNSC1 >> C=NO.C=[NH+][S-]  2.83 ± 0.09  1.39 ± 0.02
ON1CNSC1 >> OCN1CSN1  3.79 ± 0.02  0.48 ± 0.02
ON1CNSC1 >> C=[NH+]SCN[O-]  4.10 ± 0.02  2.04 ± 0.02
C=C1NOC1=N.CNN1C=CC1 >> CNN1CCC1CC1=NOC1=N  1.01 ± 0.04  -1.76 ± 0.04
C=C1NOC1=N.CNN1C=CC1 >> CNN1CC(CC2=NOC2=N)C1  1.03 ± 0.04  -1.70 ± 0.04
CC(=O)C[C@@H]1C[C@H]1/C=C/OC(F)(F)F >> C=C(/C=C\COC(F)(F)F)CC(C)=O  2.79 ± 0.10  -0.32 ± 0.04
C/C(O)=C(/P)Br >> CC(=O)C(P)Br  2.40 ± 0.02  -0.28 ± 0.02
C/C(O)=C(/P)Br >> Br.CC(O)=C=P  2.66 ± 0.02  1.26 ± 0.02
C/C(O)=C(/P)Br >> C=C(O)C(=P)Br.[H][H]  3.30 ± 0.02  1.68 ± 0.02
C/C(O)=C(/P)Br >> C=C=C(P)Br.O  3.69 ± 0.02  1.46 ± 0.02
C/C(O)=C(/P)Br >> C.O=C=C(P)Br  4.05 ± 0.02  0.93 ± 0.02